Computed reactions and barriers (gas phase, electronic energies; relative to separate molecules)

reactant: F/C([CH3:3])=[C:4](\F)Br.OC(F)[C:2](Cl)=[CH2:1]
product: O[C@@H](F)[C@:2](Cl)([CH3:1])[C@@:4](F)(Br)C(F)=[CH2:3]
bonds: broken C3–H5; formed C1–H5, C2–C4
reaction energy: -26 ± 1 kcal/mol
barrier: 39 ± 1 kcal/mol

reactant: F/C([CH3:3])=[C:4](\F)Br.OC(F)[C:2](Cl)=[CH2:1]
product: O[C@@H](F)[C@@:2](Cl)([CH3:1])[C@:4](F)(Br)C(F)=[CH2:3]
bonds: broken C3–H5; formed C1–H5, C2–C4
reaction energy: -27 ± 1 kcal/mol
barrier: 41 ± 1 kcal/mol

reactant: C/[C:2](F)=[C:3](/F)Br.C=C(Cl)C(F)[OH:1]
product: C=C(Cl)[C@H](F)[O:1][C@:2](C)(F)[C@@H:3](F)Br
bonds: broken O1–H4; formed O1–C2, H4–C3
reaction energy: -25 ± 1 kcal/mol
barrier: 56 ± 1 kcal/mol

reactant: C/C(=C/O[C:2]1=[N:3]C1)[SH:1]
product: CC1=CO[C:2]2(C[NH:3]2)[S:1]1
bonds: broken S1–H4; formed S1–C2, N3–H4
reaction energy: -21 ± 1 kcal/mol
barrier: 24 ± 1 kcal/mol

reactant: C/[C:1](S)=[CH:2]/O[C:3]1=N[CH2:4]1
product: C[C@H:1](S)[C@H:2]1O[C@:3]12N=[CH:4]2
bonds: broken C4–H5; formed C1–H5, C2–C3
reaction energy: 16 ± 1 kcal/mol
barrier: 80 ± 1 kcal/mol

reactant: Br[C@@]12C(=[CH2:3])[C@@H:4]1[S:5]2.FC(=S)[C:1](S)=[S:2]
product: FC(=S)[C@:1]1(S)[S:2][S:5][C@]2(Br)C(=[CH:4]2)[CH2:3]1
bonds: broken C4–S5; formed C1–C3, S2–S5
reaction energy: -45 ± 1 kcal/mol
barrier: 23 ± 2 kcal/mol